Calculated relative energies of isomers, kcal/mol (gas phase, no zero-point energy; best shapes found; ±0.7 kcal/mol)

C/C=C/c1ccc(F)cc1 ≈ C=C(C)c1ccc(F)cc1 < C=CCc1ccc(F)cc1 < Fc1ccc(C2CC2)cc1 < C=C/C=C1/C=CC(F)=CC1 < FC12C=CC(=CCC1)C=C2 ≈ F[C@@H]1C=C[C@]2(C=C1)[C@H]1C[C@H]12
0, 0, 4, 10, 29, 61, 61

CCC(N)BCNC=O < C[C@@H]1[C@@H](N)BCN[C@H]1O < C[C@@]1(C=[NH2+])[BH2-]CN[C@H]1O < C=[NH+][BH-]1C(N)C(C)C1O
0, 2, 16, 19